Calculated reactions and barriers (gas phase, electronic energies; reactants and products apart; closed-shell steps only; from a machine-learned potential)

CC(=O)[C:1](C(C=N)OC[SiH3:3])=[O:2]>>CC(=O)[C@H:1]1[C@@H](C=N)OC[SiH2:3][O:2]1
broken Si3–H4; formed C1–H4, O2–Si3
Ea = 40.4 ± 0.8 kcal/mol, ΔE = -37.4 ± 0.8 kcal/mol

CC(=O)C(=[O:1])[CH:2](OC[SiH3])[CH:3]=[NH:4]>>CC(=O)/C([OH:1])=[CH:2]/OC[SiH3].[CH:3]#[N:4]
broken C2–C3, N4–H5; formed O1–H5
Ea = 41.1 ± 0.8 kcal/mol, ΔE = 8.6 ± 0.8 kcal/mol

C[C:1](C(=O)C(C=N)OC[SiH3:3])=[O:2]>>C[C@@H:1]1C(=O)[C@@H](C=N)OC[SiH2:3][O:2]1
broken Si3–H4; formed C1–H4, O2–Si3
Ea = 41.4 ± 0.8 kcal/mol, ΔE = -36.2 ± 0.8 kcal/mol

CC(=O)C(=O)C(C=N)[O:1][CH2:2][SiH3:3]>>CC(=O)C(=O)C(C=N)[O:1][SiH2:3][CH3:2]
broken O1–C2, Si3–H4; formed O1–Si3, C2–H4
Ea = 63.2 ± 0.8 kcal/mol, ΔE = -46.6 ± 0.8 kcal/mol

N=CC(OC[SiH3])C(=O)C([CH3:1])=[O:2]>>N=CC(OC[SiH3])C(=O)C(=[CH2:1])[OH:2]
broken C1–H3; formed O2–H3
Ea = 74.0 ± 0.8 kcal/mol, ΔE = 9.7 ± 0.8 kcal/mol

---

CC(NS)[C:1]#[N:2].FC1C(=[CH2:3])C=[CH:4]1>>C[C@@H](NS)[C:1]1=[N:2][CH2:3]C2=C[C@H:4]1[C@@H]2F
formed C1–C4, N2–C3
Ea = 37.9 ± 0.9 kcal/mol, ΔE = 16.2 ± 0.8 kcal/mol

CC(NS)[C:1]#[N:2].FC1C(=[CH2:3])C=[CH:4]1>>C[C@@H](NS)[C:1]1=[N:2][C@@H:4]2C=C([C@H]2F)[CH2:3]1
formed C1–C3, N2–C4
Ea = 40.4 ± 0.8 kcal/mol, ΔE = 20.9 ± 0.8 kcal/mol

C=C1[CH:3]=C[CH:4]1F.CC(NS)[C:1]#[N:2]>>C=C1[C@@H:3]([C:1]([C@@H](C)NS)=[NH:2])C=[C:4]1F
broken C4–H5; formed C1–C3, N2–H5
Ea = 44.9 ± 0.9 kcal/mol, ΔE = -10.1 ± 0.8 kcal/mol

C[CH:1](C#[N:2])NS.FC1C=C[C:4]1=[CH2:3]>>C[C:1](=C=[N:2][CH2:3][C@@H:4]1C=C[C@@H]1F)NS
broken C1–H5; formed N2–C3, H5–C4
Ea = 47.9 ± 0.9 kcal/mol, ΔE = 7.7 ± 0.8 kcal/mol

---

O=[C:1]=C/C=C\[CH:2]1CCC1>>O=[CH:1]/C=C\C=[C:2]1CCC1
broken C2–H3; formed C1–H3
Ea = 30.3 ± 0.4 kcal/mol, ΔE = -3.1 ± 0.4 kcal/mol

O=[C:1]=C/C=C\[CH:2]1CC[CH2:3]1>>O=[C:1]1/C=C\C=[CH:2]\CC[CH2:3]1
broken C2–C3; formed C1–C3
Ea = 36.9 ± 0.4 kcal/mol, ΔE = -14.8 ± 0.4 kcal/mol

O=C=[CH:1]/C=C\[CH:2]1CC[CH2:3]1>>O=C=[C:1]=C/C=[CH:2]/CC[CH3:3]
broken C1–H4, C2–C3; formed C3–H4
Ea = 58.7 ± 0.4 kcal/mol, ΔE = 5.1 ± 0.4 kcal/mol

O=[C:2]=C/C=[CH:1]\C1CC[CH2:3]1>>O=[C:2]1C=C[CH2:1][C@H]2CC[C@H:3]21
broken C3–H4; formed C1–H4, C2–C3
Ea = 80.7 ± 0.4 kcal/mol, ΔE = -26.2 ± 0.4 kcal/mol

---

CS(=O)(=O)/[CH:1]=C\C=[C:2]=O>>CS(=O)(=O)[CH:1]1C=C[C:2]1=O
formed C1–C2
Ea = 28.5 ± 0.6 kcal/mol, ΔE = 3.7 ± 0.7 kcal/mol

CS(=O)(/[CH:1]=C\[CH:2]=[C:3]=O)=[O:4]>>CS1(=O)=[C:1]=C[CH2:2][C:3](=O)[O:4]1
broken C1–H5; formed C2–H5, C3–O4
Ea = 110.3 ± 0.6 kcal/mol, ΔE = 35.6 ± 0.6 kcal/mol

---

FC1([OH:1])CNC1.Oc1cc[c:3](=[O:2])sn1>>OC1=NS[C:3]([O:1]C2(F)CNC2)([OH:2])C=C1
broken O1–H4; formed O1–C3, H4–O2
Ea = 34.7 ± 1.0 kcal/mol, ΔE = 4.0 ± 1.0 kcal/mol

O=c1snc(O)[cH:3][cH:2]1.OC1(F)C[NH:1]C1>>O=C1SN=C(O)[CH2:3][CH:2]1[N:1]1CC(O)(F)C1
broken N1–H4; formed N1–C2, H4–C3
Ea = 37.3 ± 1.0 kcal/mol, ΔE = -13.8 ± 1.0 kcal/mol

---

CSC[C:3](C)(C=[NH:4])[CH2:2][CH3:1]>>CSC/[C:3](C)=C/[NH2:4].[CH2:1]=[CH2:2]
broken C1–H5, C2–C3; formed N4–H5
Ea = 57.4 ± 0.6 kcal/mol, ΔE = 25.3 ± 0.6 kcal/mol

CC[C:1](C)([CH:2]=N)[CH2:3]SC>>CC/[C:1](C)=[CH:3]/SC.N=[CH2:2]
broken C1–C2, C3–H4; formed C2–H4
Ea = 76.0 ± 2.1 kcal/mol, ΔE = 25.7 ± 0.6 kcal/mol

CC(C=N)(C[S:2][CH3:3])[CH2:1]C>>C[C@]1(C=N)C[S:2][C@@H:1]1C.[CH4:3]
broken C1–H4, S2–C3; formed C1–S2, C3–H4
Ea = 88.4 ± 2.1 kcal/mol, ΔE = 14.7 ± 0.6 kcal/mol

CC[C:1](C)(CSC)[CH:2]=[NH:3]>>CC[CH:1](C)CSC.[CH:2]#[N:3]
broken C1–C2, N3–H4; formed C1–H4
Ea = 101.2 ± 0.6 kcal/mol, ΔE = 9.7 ± 0.6 kcal/mol

---

NO[CH2:1][C:2]1([F:3])C=CCCC1>>NO/[CH:1]=[C:2]1/C=CCCC1.[FH:3]
broken C1–H4, C2–F3; formed F3–H4
Ea = 55.2 ± 0.7 kcal/mol, ΔE = 8.2 ± 0.7 kcal/mol

NO[CH2:1][C:2]1([F:3])C=CCCC1>>NO/[CH:1]=[C:2]1\C=CCCC1.[FH:3]
broken C1–H4, C2–F3; formed F3–H4
Ea = 55.2 ± 0.7 kcal/mol, ΔE = 8.9 ± 0.7 kcal/mol

NOC[C:1]1([F:2])C=C[CH2:3]CC1>>NOC[C:1]1=CC=[CH:3]CC1.[FH:2]
broken C1–F2, C3–H4; formed F2–H4
Ea = 60.2 ± 0.7 kcal/mol, ΔE = 12.3 ± 0.7 kcal/mol

NOC[C:1]1(F)C=C[CH2:2][CH2:3][CH2:4]1>>NOC/[C:1](F)=C\C=[CH2:2].[CH2:3]=[CH2:4]
broken C1–C4, C2–C3
Ea = 73.5 ± 0.7 kcal/mol, ΔE = 47.9 ± 0.7 kcal/mol

FC1([CH2:3][O:2][NH2:1])C=CCCC1>>FC1([CH:3]=[O:2])C=CCCC1.[NH3:1]
broken N1–O2, C3–H4; formed N1–H4
Ea = 74.0 ± 0.7 kcal/mol, ΔE = -30.8 ± 0.7 kcal/mol

NOCC1(F)C=[CH:1][CH2:2][CH2:3]C1>>NOCC(F)(C=[CH2:1])C[CH:3]=[CH2:2]
broken C1–C2, C3–H4; formed C1–H4
Ea = 89.4 ± 2.1 kcal/mol, ΔE = 23.9 ± 0.7 kcal/mol

---

C/C=C1\CCC([CH2:1]CC)=[N:2]1>>C/C=C1\CC/C(=[CH:1]\CC)[NH:2]1
broken C1–H3; formed N2–H3
Ea = 73.2 ± 0.7 kcal/mol, ΔE = 7.5 ± 0.7 kcal/mol

C/[CH:1]=C1\CC[C:2](C[CH2:3]C)=N1>>C[CH2:1]C1=N[C@@:2]2(CC1)C[C@@H:3]2C
broken C3–H4; formed C1–H4, C2–C3
Ea = 91.1 ± 0.7 kcal/mol, ΔE = 9.3 ± 0.7 kcal/mol

C/C=[C:1]1/N=C(CCC)[CH2:3][CH2:2]1>>CC=[C:1]=N/C(CCC)=[CH:3]\[CH3:2]
broken C1–C2, C3–H4; formed C2–H4
Ea = 103.3 ± 0.7 kcal/mol, ΔE = 30.0 ± 0.7 kcal/mol

---

O=[C:2]=C/C=[CH:1]\c1ccc(Cl)cc1>>O=[C:2]1C=C[CH:1]1c1ccc(Cl)cc1
formed C1–C2
Ea = 37.8 ± 0.8 kcal/mol, ΔE = 5.2 ± 0.8 kcal/mol

---

CC[S:1][CH:2]([SiH3])[NH2:3]>>CC[SH:1].[SiH3][CH:2]=[NH:3]
broken S1–C2, N3–H4; formed S1–H4
Ea = 50.5 ± 0.5 kcal/mol, ΔE = 22.1 ± 0.4 kcal/mol

C[CH2:1]S[CH:2](N)[SiH3:3]>>C/[CH:1]=[S+]/[CH-:2]N.[SiH4:3]
broken C1–H4, C2–Si3; formed Si3–H4
Ea = 73.3 ± 0.4 kcal/mol, ΔE = 60.2 ± 0.4 kcal/mol

NC([SiH3])[S:3][CH2:2][CH3:1]>>NC([SiH3])[SH:3].[CH2:1]=[CH2:2]
broken C1–H4, C2–S3; formed S3–H4
Ea = 76.2 ± 0.4 kcal/mol, ΔE = 24.5 ± 0.5 kcal/mol

CCSC([NH2:1])[SiH3:2]>>CCSC1[NH:1][SiH2:2]1.[H:3][H:4]
broken N1–H3, Si2–H4; formed N1–Si2, H3–H4
Ea = 76.8 ± 0.4 kcal/mol, ΔE = 33.3 ± 0.4 kcal/mol

N[CH:2](SC[CH3:1])[SiH3:3]>>N[CH2:2]SC[CH2:1][SiH3:3]
broken C1–H4, C2–Si3; formed C1–Si3, C2–H4
Ea = 85.7 ± 0.4 kcal/mol, ΔE = -0.6 ± 0.4 kcal/mol

---

C[C@@H]1C(=[C:1]=O)[O:2][C@@H:3]1Br>>C[C@@H]1C(=[O:2])[C:1](=O)[C@@H:3]1Br
broken O2–C3; formed C1–C3
Ea = 41.5 ± 2.1 kcal/mol, ΔE = -30.0 ± 0.6 kcal/mol

C[C@@H:1]1[C:2](=C=O)[O:3][C@@H:4]1Br>>Br[CH:4]=[O:3].C[CH:1]=[C:2]=C=O
broken C1–C4, C2–O3
Ea = 53.8 ± 2.1 kcal/mol, ΔE = 1.1 ± 0.6 kcal/mol

C[C@@H]1[C:1](=[C:2]=O)[O:3][C@@H:4]1Br>>C[C@@H]1[C:1](=[O:3])[C@@H:4]1Br.[O+]#[C-:2]
broken C1–C2, O3–C4; formed C1–C4
Ea = 61.3 ± 2.1 kcal/mol, ΔE = -9.1 ± 0.6 kcal/mol

Br[C@H]1O[C:3](=C=[O:4])[C@H:2]1[CH3:1]>>BrC(O[C:3]#C[OH:4])[CH:2]=[CH2:1]
broken C1–H5, C2–C3; formed O4–H5
Ea = 65.8 ± 0.6 kcal/mol, ΔE = 30.4 ± 0.6 kcal/mol

---

C/[N:1]=C(\S)[OH:2]>>C[NH:1]C(S)=[O:2]
broken O2–H3; formed N1–H3
Ea = 32.6 ± 0.3 kcal/mol, ΔE = -14.9 ± 0.3 kcal/mol

C/N=[C:1](/[OH:2])[SH:3]>>CN=[C:1]=[O:2].[SH2:3]
broken C1–S3, O2–H4; formed S3–H4
Ea = 40.3 ± 0.3 kcal/mol, ΔE = 2.0 ± 0.3 kcal/mol

C/N=[C:1](/[OH:2])[SH:3]>>CN=[C:1]=[S:3].[OH2:2]
broken C1–O2, S3–H4; formed O2–H4
Ea = 42.6 ± 0.4 kcal/mol, ΔE = 2.9 ± 0.3 kcal/mol

O/C(=N/[CH3:1])[SH:2]>>OC(N=[CH2:1])=[S:2].[H:3][H:4]
broken C1–H3, S2–H4; formed H3–H4
Ea = 52.6 ± 0.4 kcal/mol, ΔE = 31.6 ± 0.4 kcal/mol